[1,2] hydrogen shift, calculated barrier and reaction energy (electronic energies, gas phase; closed-shell steps only; machine-learned potential, ±0.6 kcal/mol)

(barrier, reaction energy; kcal/mol)
C=NC/C(CC)=N/C → C=[NH+][CH-]/C(CC)=N/C: 66.4, 15.8
CCC12CC=CC1=NCO2 → CCC12CC=C[C-]1[NH+]=CO2: 71.2, 37.2
CC1CN=C[SiH2]1 → CC1C=[NH+][CH-][SiH2]1: 67.0, 25.5
FC1=NCOC1F → FC1=NC[OH+][C-]1F: 84.7, 74.6
CCC1(Cl)SC=NS1 → CCC1(Cl)S[C]NS1: 69.2, 30.0
C=C(C)[C@H]1BN=C[C@@H]1N → C=C(C)C1[BH-]=NCC1=[NH2+]: 38.8, 16.8
CC(C)(S)C1C=CNC1 → CC(C)(S)C1C[C]NC1: 64.1, 27.6
CNCC1=CCC(=O)N1 → CNCC1=[NH+]C([O-])=CC1: 55.7, 33.4
CC1C(N)=C(Br)NC2=C1C2 → C[C@H]1C(=[NH2+])[C@@H](Br)[N-]C2=C1C2: 68.2, 32.1
C=NN1CC(CO)=CC1C → [CH]NN1CC(CO)=CC1C: 83.6, 42.7